Calculated relative energies of isomers, kcal/mol (electronic energies, gas phase; best shapes found; ±0.6 kcal/mol)

| isomer | energy |
|---|---|
| CC(=S)C(C)(Cl)N(C)C | 0.0 |
| C=C(S)C(C)(Cl)N(C)C | 0.5 |
| CN1C[C@](C)(S)[C@]1(C)Cl | 2.3 |